Isomers by computed energy, kcal/mol (electronic energies, gas phase; best shapes found; ±0.6 kcal/mol)

CC/C(C)=C(\C)N[SiH3]  0.0
CC/C(C[SiH3])=C(\C)N  11.2
CC[C@]1([C@@H](C)N)C[SiH2]1  28.7
[CH2-]/C([NH3+])=C(\CC)C[SiH3]  76.1

---

CSC1=C(N)CCCC1  0.0
CSC1CCCCC1=N  2.8
C=C(N)C1CCCCS1  3.9
CS[C@H]1C[C@@H](C)CC1=N  4.8
CS[C@H]1C=CC[C@]1(C)N  12.2
C=CCC/C(N)=C\SC  25.5
C=CCC(SC)C(=C)N  26.7